Calculated reactions, lowest barriers found (gas phase, no zero-point energy; relative to separate molecules; products apart, ions in contact; closed-shell steps only; machine-learned potential)

CC1NN=C1P.CC=C=C(C)Cl
1. C/C=C/[C@@](C)(Cl)PC1=NN[C@H]1C; barrier 27.8 ± 2.2 kcal/mol, ΔE = -38.6 ± 0.8 kcal/mol  (addition)

---

CO[C@@H]1C(N=O)=C[C@H](N)[C@@H]1O
1. COC(C=O)C(/C=C/N)=N\O; barrier 63.5 ± 0.8 kcal/mol, ΔE = -10.9 ± 0.8 kcal/mol
2. CO[C@@H](C=O)[C@H](/C=C/N)N=O; barrier 70.1 ± 0.8 kcal/mol, ΔE = 10.7 ± 0.8 kcal/mol
3. CO[C@H]1[C@@H](O)[C@H]2N[C@H]2[C@@H]1N=O; barrier 73.8 ± 0.8 kcal/mol, ΔE = 13.6 ± 0.8 kcal/mol
4. CO/C=C(/CC(N)C=O)N=O; barrier 76.2 ± 2.2 kcal/mol, ΔE = 5.0 ± 0.8 kcal/mol
5. COC(CO)/C(=C\C=N)N=O; barrier 103.8 ± 0.8 kcal/mol, ΔE = 14.7 ± 0.8 kcal/mol

---

CC([CH+]Br)CO
1. C[CH+]C(Br)CO; barrier 6.3 ± 0.4 kcal/mol, ΔE = 3.4 ± 0.4 kcal/mol  ([1,2] shift of a group)
2. CC(C=[OH+])CBr; barrier 15.1 ± 0.4 kcal/mol, ΔE = -23.5 ± 0.4 kcal/mol  ([1,3] hydrogen shift)

---

C=C(C)C(C)N=N
1. CC=C(C)C.N#N; barrier 12.2 ± 0.5 kcal/mol, ΔE = -53.6 ± 0.5 kcal/mol  (loss of nitrogen)

---

CC(F)C(=O)Br.N=C1N[C@@H]2C[C@H]12
1. C[C@H](F)C(=O)NC1=[NH+][C@@H]2C[C@H]12.[Br-]; barrier 1.7 ± 0.8 kcal/mol, ΔE = -10.1 ± 0.9 kcal/mol  (substitution at carbon)

---

CCC(C)(N)N(N)[SiH3]
1. CCC(C)(N)N([NH3+])[SiH2-]; barrier 55.2 ± 0.6 kcal/mol, ΔE = 45.5 ± 0.6 kcal/mol  ([1,3] hydrogen shift)
2. CCC(C)(N)N[SiH2]N; barrier 59.3 ± 0.6 kcal/mol, ΔE = -54.5 ± 0.6 kcal/mol
3. CCC(C)=N.NN[SiH3]; barrier 60.9 ± 0.6 kcal/mol, ΔE = 16.4 ± 0.6 kcal/mol
4. C/C=C(/C)N.NN[SiH3]; barrier 71.2 ± 0.6 kcal/mol, ΔE = 19.5 ± 0.6 kcal/mol
5. C.CCC(=N)N(N)[SiH3]; barrier 82.4 ± 0.6 kcal/mol, ΔE = 4.3 ± 0.6 kcal/mol  (loss of methane)
6. CCC(N)CN(N)[SiH3]; barrier 94.4 ± 0.6 kcal/mol, ΔE = 6.8 ± 0.6 kcal/mol